[1,3] hydrogen shift, calculated (gas phase, no zero-point energy; closed-shell steps only; machine-learned potential, ±0.6 kcal/mol)

reaction energy in kcal/mol
O=P(O)(O)OCC1CC1 | O=P([O-])(O)[OH+]CC1CC1 | 27.8
C=C(N)N(C)SP | CC(=N)N(C)SP | -9.3
C/C(F)=N/C1=CC1 | C=C(F)NC1=CC1 | 7.3
CP(C)COP(=O)(O)O | CP(C)C[OH+]P(=O)([O-])O | 28.5
FC(=C=S)C1=NC1 | FC(=C=S)C1=CN1 | 32.9
CC1=NCC1(C)P | C=C1NCC1(C)P | 6.5
C=C[C@@](N)(CC)[C@@H](N)CC | C=CC([NH3+])(CC)[C-](N)CC | 64.9
CC(C)COP(=O)(O)O | CC(C)COP(=O)([O-])[OH2+] | 32.5
CCC(O)=C=CF | CCC(=O)/C=C\F | -26.2
CCCOP(=O)(O)O | CCCOP(=O)([O-])[OH2+] | 32.5
CPC(N)=C=S | C/P=C(\N)C=S | -17.6
O=P(O)(O)OCBr | O=P([O-])([OH2+])OCBr | 29.9
NCCOP(=O)(O)O | NCCOP(=O)([O-])[OH2+] | 32.1
C=C(C(=N)CC)C(C)C | C=C(/C(N)=C\C)C(C)C | 4.0
C=C(O)C#CC(N)(N)OCC | CCOC(N)(N)C#CC(C)=O | -10.2